Isomers, calculated energies in kJ/mol (electronic energies, gas phase; best shapes found)

| isomer | energy |
|---|---|
| COC(=O)C=C=O | 0 |
| COC(O)=C=C=O | 111 ± 1 |
| COC(=O)C#CO | 158 ± 1 |

---

| isomer | energy |
|---|---|
| C[C@@]12CC[Si@@H](N=C1C#N)S2 | 0 |
| C[C@@]12S[Si@H]3C[C@@H]1[C@]2(C#N)N3 | 19 ± 3 |
| C=C1CC[SiH](/N=C/C#N)S1 | 43 ± 3 |
| CC1=C(C#N)N2S[SiH]2CC1 | 121 ± 3 |
| [C]1NC[C@@]23CC[Si@@H](N=C12)S3 | 159 ± 3 |
| C=C1CC[SiH](N=C=C=N)S1 | 205 ± 3 |
| C[C@@]12C[C@H]3N(C1=C=N)[Si@H]3S2 | 214 ± 3 |
| C[C@@]12S[Si@H]3C[C@@H]1N[C]C2=N3 | 221 ± 3 |